Loss of propene, calculated reaction energy (electronic energies, gas phase; products apart; closed-shell steps only; ±0.6 kcal/mol)

reaction energy in kcal/mol
CC/C(CC(C)C)=N\C | C=C(CC)NC.C=CC | 26.4
C=CCC(C)(P)NC(C)C | C=C(P)NC(C)C.C=CC | 16.0
C=CC/C(P)=C(/CC)CSN | C=CC.CCC(=C=P)CSN | 28.1
CC#CN(S)C(C)C | C=CC.CC=C=NS | 9.4
CCCSC(O)O | C=CC.OC(O)S | 22.8
CCC(=O)[C@H]1PC[C@@H]1C | C=CC.CCC12C=[PH]1O2 | 34.5
BCC(C)N=C=CC | BC(C)C#N.C=CC | 5.3
C=CCC(C)(N)N | C=CC.CC(=N)N | 8.1
CCCN/C(=C/Cl)SC | C=CC.CSC(=N)CCl | 9.7
C/C(=N\N(C)C)C(C)C | C/C=N\N(C)C.C=CC | 28.7
CCCSC(=C=S)CO | C=CC.OCC(=S)C=S | 19.3
CCCCOC(C)OCCC | C=CC.CCCCOC(C)O | 12.6